Easiest calculated reactions found for C#N, by partner (gas phase, electronic energies; relative to the pair in contact; products in contact; ±1.6 kJ/mol)

| partner | products | barrier (kJ/mol) | reaction energy (kJ/mol) |
|---|---|---|---|
| methanethiolate | CS.[C-]#N | 19 | 16 |
| nitrite | O=C/N=N/[O-] | 216 | -47 |
| dihydrogen phosphate | N=COP(=O)([O-])O | 113 | 21 |
| protonated formaldehyde | C#[N+]CO | 53 | 10 |
| methoxymethyl cation | C#[N+]COC | 6 | 2 |
| azide ion | c1nnn[n-]1 | 144 | -61 |
| nitronium | C#[N+][O-].N#[O+] | 214 | 56 |
| acetate | CC(=O)O.[C-]#N | 4 | -3 |